Substituent effects on [R]CC=N with chloride (substitution at carbon), calculated (gas phase, electronic energies; relative to the pair in contact; products in contact; closed-shell steps only; lowest routes found; ±2 kJ/mol)

R = 4-cyanophenyl: N#Cc1ccc(CC=N)cc1.[Cl-] → N=CCl.[CH2-]c1ccc(C#N)cc1

| R | barrier (kJ/mol) | reaction energy (kJ/mol) |
|---|---|---|
| 4-cyanophenyl | 244 | 185 |
| methylsulfinyl | 253 | 197 |
| methylsulfonyl | 275 | 243 |
| ethynyl | 248 | 227 |
| acetyl | 227 | 162 |
| 2-furyl | 263 | 234 |